Computed reactions and their energies (gas phase, electronic energies; products apart; from a machine-learned potential, ±0.8 kcal/mol)

reactant: CC[C:1]1(F)C(Cl)=C(O)[O:4][CH2:3][NH:2]1
product: CC/[C:1](F)=C(\Cl)C(O)=[O:4].[NH:2]=[CH2:3]
bonds: broken C1-N2, C3-O4
reaction energy: 21.2 kcal/mol

reactant: CCC1(F)C(Cl)=C(O)[O:3][CH2:2][NH:1]1
product: CCC(F)(C(Cl)=C(O)[OH:3])[N:1]=[CH2:2]
bonds: broken N1-H4, C2-O3; formed O3-H4
reaction energy: 11.7 kcal/mol

reactant: C[CH2:1][C:2]1([F:3])NCOC(O)=C1Cl
product: C/[CH:1]=[C:2]1/NCOC(O)=C1Cl.[FH:3]
bonds: broken C1-H4, C2-F3; formed F3-H4
reaction energy: 20.4 kcal/mol

reactant: CCC1(F)[NH:1][CH2:2][O:3]C(O)=[C:4]1Cl
product: CC[C@@](F)([N:1]=[CH2:2])[C@@H:4](Cl)C(O)=[O:3]
bonds: broken N1-H5, C2-O3; formed C4-H5
reaction energy: -5.5 kcal/mol

reactant: CCC1(F)NC[O:1][C:2]([OH:3])=C1Cl
product: CCC(F)(NC[OH:1])C(Cl)=[C:2]=[O:3]
bonds: broken O1-C2, O3-H4; formed O1-H4
reaction energy: 19.1 kcal/mol

reactant: O[C:4]1=C(Cl)[C:3](F)([CH2:2][CH3:1])NCO1
product: O[CH:4]1OCN[C:3](F)=C1Cl.[CH2:1]=[CH2:2]
bonds: broken C1-H5, C2-C3; formed C4-H5
reaction energy: 39.5 kcal/mol


reactant: OC1=C[CH2:1][C:2](Cl)=N1
product: OC1=N[CH:2](Cl)[CH:1]=C1
bonds: broken C1-H3; formed C2-H3
reaction energy: -3.8 kcal/mol

reactant: OC1=[CH:1][CH2:2]C(Cl)=N1
product: OC1=NC(Cl)=[CH:2][CH2:1]1
bonds: broken C2-H3; formed C1-H3
reaction energy: -3.7 kcal/mol

reactant: ClC1=[N:3][C:2]([OH:1])=CC1
product: ClC(CC=[C:2]=[O:1])=[NH:3]
bonds: broken O1-H4, C2-N3; formed N3-H4
reaction energy: 10.0 kcal/mol

reactant: ClC1=NC([OH:1])=[CH:2]C1
product: ClC1=NC(=[O:1])[CH2:2]C1
bonds: broken O1-H3; formed C2-H3
reaction energy: -13.2 kcal/mol


reactant: C=C1ON[C@@H](C)[C@@]1(C)/[N:1]=C/[SH:2]
product: C=C1ON[C@@H](C)[C@@]1(C)[NH:1]C=[S:2]
bonds: broken S2-H3; formed N1-H3
reaction energy: -8.2 kcal/mol